Calculated barriers for different R in [R]c1ccc[nH]1 with phosphine (addition) (gas phase, no zero-point energy; relative to separate molecules; lowest routes found; from a machine-learned potential)

R = dimethylamino: CN(C)c1ccc[nH]1.P → CN(C)C1=CC(P)CN1

barrier, kcal/mol
CN(C)c1ccc[nH]1.P → CN(C)C1=CC(P)CN1: 41.9 ± 0.7
Oc1ccc[nH]1.P → OC1=CC(P)CN1: 44.9 ± 0.5
P.c1c[nH]c(C2CCC2)c1 → PC1C=C(C2CCC2)NC1: 47.4 ± 0.7
OCc1ccc[nH]1.P → OCC1=CC(P)CN1: 48.7 ± 2.1
ClCc1ccc[nH]1.P → PC1C=C(CCl)NC1: 49.0 ± 2.1
CP(C)c1ccc[nH]1.P → CP(C)C1=CC(P)CN1: 49.5 ± 2.1
P.c1cc[nH]c1 → PC1C=CNC1: 49.6 ± 2.0
N#CCc1ccc[nH]1.P → N#CCC1=CC(P)CN1: 50.1 ± 0.6
NCc1ccc[nH]1.P → NCC1=CC(P)CN1: 50.2 ± 0.6
CS(=O)c1ccc[nH]1.P → CS(=O)C1=CC(P)CN1: 50.6 ± 2.1